Loss of hydrogen bromide, calculated (gas phase, electronic energies; products apart; closed-shell steps only; machine-learned potential, ±0.6 kcal/mol)

(barrier, reaction energy; kcal/mol)
CC(C)/C(O)=C/Br | Br.CC(C)C=C=O | 73 | 16
COC(Br)(CN)CF | Br.CO/C(=C/F)CN | 38 | 25
C[C@H](Br)C[C@@](C)(Cl)CN | Br.C/C=C/C(C)(Cl)CN | 51 | 20
C=C(Br)NCCC | Br.C=C=NCCC | 35 | 22
C[C@H]1C[C@@H](O)[C@@]1(C)Br | Br.C=C1[C@@H](C)C[C@H]1O | 45 | 27
C[C@H]1C[C@@H](O)[C@@]1(C)Br | Br.C[C@H]1C[C@]1(C)C=O | 47 | 15